Calculated reaction energies (gas phase, no zero-point energy; products apart; closed-shell steps only)

reactant: C=CC/N=C\C1CC1
product: C=C/C=N/C=C/CC
reaction energy: -69 ± 2 kJ/mol

reactant: C=CC/N=C\C1CC1
product: C=C/C=N\C=C\CC
reaction energy: -53 ± 2 kJ/mol

reactant: C=CC/N=C\C1CC1
product: C1=NC(C2CC2)CC1
reaction energy: -94 ± 2 kJ/mol

reactant: C=CC/N=C\C1CC1
product: C=C[CH-]/[NH+]=C\C1CC1
reaction energy: 88 ± 2 kJ/mol

reactant: C=CC/N=C\C1CC1
product: CC1CN=CC12CC2
reaction energy: -96 ± 2 kJ/mol

* * *

reactant: FC(F)/C=N\CCc1ccccc1
product: FC(F)[C@H]1NCC=C2C=CC=C[C@@H]21
reaction energy: 45 ± 4 kJ/mol

reactant: FC(F)/C=N\CCc1ccccc1
product: FC(F)/C=N\C1CC12C=CCC=C2
reaction energy: 164 ± 4 kJ/mol

* * *

reactant: CC/N=C/B(O)O
product: CC/[NH+]=C/B([O-])O
reaction energy: 89 ± 2 kJ/mol

reactant: CC/N=C/B(O)O
product: C=NCC.O=BO
reaction energy: 127 ± 2 kJ/mol

* * *

reactant: CC/C=N/C
product: C/C=C/NC
reaction energy: 21 ± 1 kJ/mol

reactant: CC/C=N/C
product: C/C=C\NC
reaction energy: 20 ± 2 kJ/mol

reactant: CC/C=N/C
product: CNC1CC1
reaction energy: 63 ± 2 kJ/mol

reactant: CC/C=N/C
product: [CH2-]/[NH+]=C/CC
reaction energy: 152 ± 2 kJ/mol

reactant: CC/C=N/C
product: CC1CN1C
reaction energy: 69 ± 1 kJ/mol

reactant: CC/C=N/C
product: C=C.C=NC
reaction energy: 128 ± 1 kJ/mol

reactant: CC/C=N/C
product: C=N/C=C/C.[H][H]
reaction energy: 148 ± 1 kJ/mol